Calculated reactions, lowest barriers found (electronic energies, gas phase; ±0.4 kcal/mol)

Reactions of [BH3-]C(C#C)C=[OH+]
→ BC(C#C)CO: activation energy 0.7 kcal/mol; reaction energy -20.5 kcal/mol  ([1,3] hydrogen shift)